Computed reactions and their energies (gas phase, electronic energies; products apart; ±3 kJ/mol)

product, reaction energy (kJ/mol)

Start: N#CCCC(=O)NCCO
N#CCC/C(O)=N\CCO	+61
N#CCCC(=O)OCCN	+16
N#CCC/C(O)=N/CCO	+46
C=CNC(=O)CCC#N.O	+44
N#CC/C=C(\[O-])[NH2+]CCO	+165
C=CO.N#CCCC(N)=O	+72
CCC#N.O=C=NCCO	+78
CCC#N.O=C1NCCO1	+17
C=O.CNC(=O)CCC#N	+90
C=NC(=O)CCC#N.CO	+155